Calculated reaction path (gas phase, no zero-point energy; ±0.7 kcal/mol)

CC(C)[C@@H]1C[C@H](C)C(=N)S1 → CC(C)[C@@H](S)C[C@H](C)C#N

25
reactant, positions in Å
C -1.718 2.228 -1.666
C -0.531 1.694 -0.887
C -0.828 0.453 -0.056
C 0.499 -0.129 0.421
C 0.433 -1.581 0.885
C -0.552 -1.723 2.041
C 1.806 -2.093 1.298
S 1.613 0.057 -1.019
C 0.635 1.324 -1.779
N 0.848 1.871 -2.904
H -2.498 2.570 -0.986
H -1.415 3.055 -2.304
H -2.132 1.448 -2.304
H -0.155 2.474 -0.214
H -1.333 -0.287 -0.684
H -1.480 0.684 0.786
H 0.904 0.483 1.232
H 0.075 -2.176 0.038
H -0.266 -1.071 2.869
H -0.556 -2.748 2.411
H -1.570 -1.470 1.746
H 2.191 -1.511 2.139
H 1.750 -3.135 1.610
H 2.526 -2.024 0.483
H 1.686 1.506 -3.351

25
transition state, 69.2 kcal/mol above the reactant
C -1.782 2.540 -1.270
C -0.457 1.947 -0.797
C -0.643 0.626 -0.030
C 0.680 -0.037 0.402
C 0.511 -1.544 0.623
C -0.628 -1.827 1.603
C 1.794 -2.184 1.131
S 2.058 0.398 -0.727
C 0.357 1.528 -1.948
N 0.525 1.001 -3.009
H -2.394 2.785 -0.403
H -1.624 3.447 -1.849
H -2.324 1.825 -1.888
H 0.107 2.659 -0.199
H -1.196 -0.053 -0.686
H -1.271 0.818 0.842
H 0.987 0.409 1.353
H 0.258 -1.985 -0.347
H -0.436 -1.337 2.560
H -0.707 -2.898 1.790
H -1.593 -1.484 1.234
H 2.084 -1.743 2.088
H 1.653 -3.253 1.285
H 2.615 -2.039 0.432
H 1.360 0.301 -2.384

25
product, 10.8 kcal/mol relative to the reactant
C -1.765 2.610 -0.892
C -0.439 1.855 -1.016
C -0.550 0.437 -0.427
C 0.727 -0.124 0.200
C 0.563 -1.580 0.665
C -0.713 -1.775 1.483
C 1.763 -2.040 1.484
S 2.185 0.101 -0.870
C -0.053 1.807 -2.432
N 0.168 1.761 -3.566
H -2.025 2.714 0.161
H -1.699 3.600 -1.336
H -2.562 2.063 -1.393
H 0.344 2.402 -0.487
H -0.909 -0.249 -1.199
H -1.318 0.471 0.346
H 0.973 0.488 1.075
H 0.494 -2.198 -0.236
H -0.741 -1.078 2.325
H -0.739 -2.784 1.892
H -1.616 -1.634 0.893
H 1.845 -1.446 2.397
H 1.644 -3.083 1.776
H 2.692 -1.940 0.929
H 1.666 -0.479 -1.960

Changing bonds at start, saddle and product (Å; atoms numbered as listed): S8–C9 1.77, 2.38, 3.22; N10–H25 1.02, 1.26, 3.14; S8–H25 2.75, 1.80, 1.34